Loss of hydrogen chloride, calculated (gas phase, no zero-point energy; products apart; closed-shell steps only; ±0.6 kcal/mol)

(reaction energy, barrier; kcal/mol)
- CCC1(Cl)CCC[SiH2]1 → CCC1=CCC[SiH2]1.Cl: 15.3, 47.7
- C[C@](O)(Cl)[C@@H]1OOOS1 → C=C(O)C1OOOS1.Cl: 22.8, 49.7
- C[C@H]1C[C@H](Cl)[C@]1(C)S → C[C@H]1C=C[C@]1(C)S.Cl: 23.9, 61.0
- C[C@H]1[C@H](Cl)CNN1C → CC1C=CNN1C.Cl: 17.4, 61.8
- CC#COCCCl → C=COC#CC.Cl: 16.1, 67.1
- FC1C=C(CCl)OC1 → C=C1C=C(F)CO1.Cl: 16.9, 69.3